Isomers, calculated energies in kcal/mol (electronic energies, gas phase; best shapes found; from a machine-learned potential)

| isomer | energy |
|---|---|
| C=C1NNCCCO1 | 0.0 |
| C=C/N=N/CCCO | 5.2 ± 0.6 |
| C=C=NNCCCO | 19.0 ± 0.6 |
| C=C1[N-][NH2+]CCCO1 | 31.3 ± 0.6 |

| isomer | energy |
|---|---|
| O=C1CCC2=C1CC=C2 | 0.0 |
| O=C1CCC2=C1C=CC2 | 1.9 ± 0.4 |
| O=C1CCC2=CCC=C12 | 7.1 ± 0.4 |

| isomer | energy |
|---|---|
| CS(=O)CN=C=O | 0.0 |
| [CH2-][S+]1CNC(=O)O1 | 13.5 ± 0.5 |
| [CH2-][S+]1CN=C(O)O1 | 20.0 ± 0.5 |
| C[S+](O)/C=N\[C-]=O | 27.5 ± 0.5 |
| [CH2-][S+](O)CN=C=O | 28.4 ± 0.5 |
| C[S+](O)/C=N/[C-]=O | 29.1 ± 0.5 |

| isomer | energy |
|---|---|
| B[C@@H](C)[C@H]1CCCO1 | 0.0 |
| B/C(C)=C/OCCC | 2.1 ± 0.6 |
| [BH2-]=C(C)C/[O+]=C/CC | 66.7 ± 2.1 |

| isomer | energy |
|---|---|
| CC1CC=C1NC(=O)F | 0.0 |
| CC1CC/C1=N/C(=O)F | 2.6 ± 0.6 |
| C=CCC/C=N/C(=O)F | 5.0 ± 0.6 |
| CC1(/C=N\C(=O)F)CC1 | 7.1 ± 0.6 |
| CC1=C(/N=C(\O)F)CC1 | 17.5 ± 0.6 |

| isomer | energy |
|---|---|
| NC1C=NN=N1 | 0.0 |
| [N-]=[N+]=N/C=C\N | 2.0 ± 0.4 |
| N=C/C=N\N=N | 17.5 ± 0.4 |

| isomer | energy |
|---|---|
| CC1=NC(C)=NNC1 | 0.0 |
| CC1=NN=CC(C)N1 | 3.0 ± 0.6 |
| CC1=NN(C)CC=N1 | 9.7 ± 0.6 |
| CC1=NC(C)CN=N1 | 12.2 ± 0.6 |
| C=C1N=NCC(C)N1 | 18.5 ± 0.6 |
| C=N/N=C(C)\N=C/C | 19.9 ± 0.6 |

| isomer | energy |
|---|---|
| O=C1C=CC=N1 | 0.0 |
| C=C=CN=C=O | 16.0 ± 0.4 |
| C#CCN=C=O | 18.3 ± 0.4 |
| C#C/C=N/C=O | 34.0 ± 0.4 |
| C#CC(=O)N=C | 35.9 ± 0.4 |
| C=C=COC#N | 44.8 ± 0.4 |

| isomer | energy |
|---|---|
| CP1CO[C@@H]([C@@H](F)Br)O1 | 0.0 |
| O[C@@]1([C@H](F)Br)CPCO1 | 6.5 ± 0.6 |
| CPCOC(=O)C(F)Br | 7.0 ± 0.6 |
| CPCO/C(O)=C(\F)Br | 38.8 ± 0.6 |

| isomer | energy |
|---|---|
| O=C1CSCN1 | 0.0 |
| OC1=NCSC1 | 7.8 ± 0.4 |
| CSCN=C=O | 10.8 ± 0.4 |
| C=NC(=O)SC | 19.6 ± 0.4 |
| CS/C=N/C=O | 20.6 ± 0.4 |
| CSCOC#N | 36.4 ± 0.4 |